[R]C(N)(O)CC(C)=O (loss of water): calculated barriers against R (gas phase, no zero-point energy; products apart; closed-shell steps only; lowest routes found; ±0.7 kcal/mol)

R = bromo: CC(=O)CC(N)(O)Br → CC(=O)CC(=N)Br.O

| R | barrier (kcal/mol) | reaction energy (kcal/mol) |
|---|---|---|
| isopropyl | 55.1 | 13.3 |
| bromo | 60.5 | 14.6 |
| tert-butyl | 52.4 | 14.8 |
| 2-thienyl | 56.4 | 11.5 |
| propynyl | 56.9 | 11.4 |
| propargyl | 56.3 | 14.4 |
| H | 57.3 | 16.6 |